Isomers, calculated energies in kcal/mol (gas phase, electronic energies; best shapes found; ±0.5 kcal/mol)

isomer,energy
COC(=O)/C=C\C(O)F,0
COC(=O)C(O)/C=C\F,9
CO/C(O)=C(O)/C=C\F,33

isomer,energy
C1=CCOC=CC1,0
C=C1CC1/C=C/O,23
C#CC/C=C\CO,25

isomer,energy
C=CC(O)C(N)=O,0
C[C@H]1O[C@@H]1C(N)=O,8
C=CC(O)C(=N)O,14
C=C/C(O)=C(/N)O,20

isomer,energy
C=C1C[C@H](CC)[C@@H](C)C1,0
C=C(C)C/C(=C\C)CC,15
C=C(C)CC(C)/C=C/C,15

isomer,energy
CCC(O)CC=N,0
CCC(O)/C=C\N,3
CC[C@H]1O[C@@H]1CN,18

isomer,energy
S=C=NC/C=C/Cc1ccccc1,0
C=CC(Cc1ccccc1)SC#N,3
C[C@H]1[C@@H](SC#N)[C@@H]1c1ccccc1,8